Isomers, calculated energies in kcal/mol (gas phase, electronic energies; best shapes found)

N#C/C=C(/N)CCO < N#CCC(=N)CCO < N=C(CCO)C1C=N1
0.0, 4.6 ± 0.6, 47.3 ± 0.6

---

Cc1ccc(P(C)C)[nH]1 < CC#CCC(=N)P(C)C ≈ CC#C/C=C(/N)P(C)C
0.0, 46.0 ± 0.6, 46.0 ± 0.6

---

N=C(CF)CC(F)F < N/C(=C\C(F)F)CF < N/C(=C/C(F)F)CF < N=C(CF)C(F)CF
0.0, 2.6 ± 0.6, 4.4 ± 0.6, 10.9 ± 0.6

---

CC(=O)CC=N < N=CCCC=O < C=CCOC=N < N=C/C=C\CO < N=C/C=C/CO < N=CCC1CO1
0.0, 5.0 ± 0.4, 14.5 ± 0.4, 15.3 ± 0.4, 15.5 ± 0.4, 28.4 ± 0.4

---

N/C(=C/c1cccs1)CF < N=C(CF)Cc1cccs1 < N/C(=C/F)Cc1cccs1 < FC[C@H]1N[C@H]1c1cccs1 < N=C1C[C@]2(C=CCS2)[C@H]1F < [NH-]/C(=C\C1C=CC=[S+]1)CF
0.0, 0.3 ± 0.7, 4.5 ± 0.7, 17.2 ± 0.7, 27.7 ± 0.7, 58.9 ± 2.1

---

CC[C@H]1CS[C@@](C)(F)O1 < C/C=C/CSC(C)(O)F < CCC(CF)OC(C)=S < C/C=C\CSC(C)(O)F < C=C(CC)OC(C)(F)S < CC[C@@H](C=S)O[C@H](C)F < C=C(F)SCC(O)CC < C=C(F)OC(CC)CS
0.0, 11.5 ± 0.6, 12.0 ± 0.6, 12.3 ± 0.6, 20.5 ± 0.6, 20.7 ± 0.6, 23.9 ± 0.6, 24.4 ± 0.6